Calculated reactions, lowest barriers found (electronic energies, gas phase; reactants and products apart; closed-shell steps only)

Reactions of CCN(O)C(C)CO
1. C/C=N\C(C)CO.O; ΔE = -108 ± 2 kJ/mol, Ea = 247 ± 2 kJ/mol
2. C/C=N/C(C)CO.O; ΔE = -120 ± 2 kJ/mol, Ea = 250 ± 2 kJ/mol
3. CCNC1(C)CO1.O; ΔE = -57 ± 2 kJ/mol, Ea = 273 ± 2 kJ/mol
4. CC[NH+](O)C(C)[CH-]O; ΔE = 263 ± 2 kJ/mol, Ea = 283 ± 2 kJ/mol
5. C=C(C)N(O)CC.O; ΔE = 33 ± 2 kJ/mol, Ea = 312 ± 2 kJ/mol

Reactions of C=C/C(=N\C)S/C=C/C
1. C=N/C(=C\C)S/C=C/C; ΔE = 0 ± 3 kJ/mol, Ea = 161 ± 3 kJ/mol
2. C=C/C(=[NH+]\[CH2-])S/C=C/C; ΔE = 102 ± 3 kJ/mol, Ea = 306 ± 3 kJ/mol

Reactions of CCC(=O)OC(Cl)=C=O
1. CC=C=O.O=CC(=O)Cl; ΔE = 44 ± 3 kJ/mol, Ea = 227 ± 3 kJ/mol
2. C/C=C1\OC(=O)C(Cl)O1; ΔE = -75 ± 3 kJ/mol, Ea = 249 ± 3 kJ/mol
3. C/C=C1/OC(=O)C(Cl)O1; ΔE = -75 ± 3 kJ/mol, Ea = 252 ± 3 kJ/mol
4. CC=C=O.O=C=C(O)Cl; ΔE = 158 ± 3 kJ/mol, Ea = 268 ± 3 kJ/mol
5. CC1C(=O)OC(Cl)=C1O; ΔE = -92 ± 3 kJ/mol, Ea = 311 ± 3 kJ/mol
6. C/C=C(/O)OC(Cl)=C=O; ΔE = 111 ± 3 kJ/mol, Ea = 326 ± 3 kJ/mol

Reactions of C1=C2CCNN2C1
1. C=CC1=NNCC1; ΔE = -164 ± 2 kJ/mol, Ea = 64 ± 2 kJ/mol
2. C1=C2CC[NH2+]N2[CH-]1; ΔE = 235 ± 2 kJ/mol, Ea = 252 ± 2 kJ/mol
3. C=NN1CCC1=C; ΔE = -34 ± 2 kJ/mol, Ea = 258 ± 2 kJ/mol

Reactions of C=C(C(C)Br)N(C=O)C(=O)F
1. C=C(N=C=O)C(C)Br.F.[C-]#[O+]; ΔE = 72 ± 3 kJ/mol, Ea = 230 ± 3 kJ/mol
2. C/C=C1/COC(F)(Br)N1C=O; ΔE = 76 ± 3 kJ/mol, Ea = 258 ± 3 kJ/mol
3. CC(Br)/C(CC=O)=N/C(=O)F; ΔE = 31 ± 3 kJ/mol, Ea = 258 ± 3 kJ/mol
4. C=C=C(C)Br.O=C(F)/N=C/O; ΔE = 181 ± 3 kJ/mol, Ea = 312 ± 3 kJ/mol
5. C/C(Br)=C1/COCN1C(=O)F; ΔE = 50 ± 3 kJ/mol, Ea = 353 ± 9 kJ/mol
6. C/C(Br)=C1/COC(F)N1C=O; ΔE = 61 ± 3 kJ/mol, Ea = 395 ± 9 kJ/mol
7. C#CC(C)Br.O=CNC(=O)F; ΔE = 136 ± 3 kJ/mol, Ea = 396 ± 3 kJ/mol

Reactions of BrOC1=NCC1.C=C1C(=O)C1P
1. O=C1[C@H](C[C@]2(OBr)CC=N2)[C@@H]1P; ΔE = -123 ± 4 kJ/mol, Ea = 143 ± 4 kJ/mol
2. C[C@]1(N2CC=C2OBr)C(=O)[C@@H]1P; ΔE = -64 ± 4 kJ/mol, Ea = 148 ± 4 kJ/mol
3. C=C1[C@H](O[C@@]2(OBr)CC=N2)[C@@H]1P; ΔE = -59 ± 4 kJ/mol, Ea = 169 ± 4 kJ/mol